Calculated relative energies of isomers, eV (electronic energies, gas phase; best shapes found; ±0.03 eV)

C=C(C)OC#CNCC  0.00
CCNC1=[C-][O+]=C(C)C1  0.57
C=C(C)O[C]/C=N\CC  1.00